Reactions found by calculation (gas phase, electronic energies; reactants and products apart; machine-learned potential)

CC(C)(OCN)[C:2](C)([O:1]C)[SH:3] → CC(C)(OCN)[C:2](C)=[S:3].C[OH:1] (loss of methanol): broken O1–C2, S3–H4; formed O1–H4; barrier 165 ± 3 kJ/mol, ΔE = 54 ± 3 kJ/mol

COC(C)(S)C(C)(C)[O:1][CH2:2][NH2:3] → COC(C)(S)C(C)(C)[OH:1].[CH2:2]=[NH:3] (fragmentation): broken O1–C2, N3–H4; formed O1–H4; barrier 226 ± 3 kJ/mol, ΔE = 53 ± 3 kJ/mol

CO[C:1](C)([SH:2])[C:3](C)(C)OCN → CO[C:1](C)=[S:2].C[CH:3](C)OCN (fragmentation): broken C1–C3, S2–H4; formed C3–H4; barrier 309 ± 3 kJ/mol, ΔE = 16 ± 3 kJ/mol

* * *

C=C1[C@H](C#CC(C)=O)[O:3][C@H:1]1[NH2:2] → C=C(C(C#CC(C)=O)[OH:3])[CH:1]=[NH:2] (rearrangement): broken C1–O3, N2–H4; formed O3–H4; barrier 154 ± 3 kJ/mol, ΔE = -56 ± 3 kJ/mol

CC(C#[C:3][C@@H]1O[C@@H](N)[C:2]1=[CH2:1])=[O:4] → CC1=C=[C:3]2[C@@H]3O[C@@H](N)[C@@:2]32[CH2:1][O:4]1 (rearrangement): formed C1–O4, C2–C3; barrier 251 ± 3 kJ/mol, ΔE = 206 ± 3 kJ/mol

C[C:3](C#C[C@@H]1O[C@@H:2](N)C1=[CH2:1])=[O:4] → C[C@H:3]1C#C[C@@H]2O[C:2](N)=C2[CH2:1][O:4]1 (rearrangement): broken C2–H5; formed C1–O4, C3–H5; barrier 356 ± 3 kJ/mol, ΔE = 121 ± 3 kJ/mol

* * *

PS/N=[C:2](\[BH2-][OH+:1]C1(S)C=C1Br)[F:3] → PS[N+]#[C:2][BH2-][O:1]C1(S)C=C1Br.[FH:3] (loss of hydrogen fluoride): broken O1–H4, C2–F3; formed H4–F3; barrier 62 ± 4 kJ/mol, ΔE = 22 ± 4 kJ/mol

F/[C:2]([BH2-][OH+]C1([SH:1])C=C1Br)=[N:3]/SP → F[C@@:2]1([NH:3]SP)[BH2-][OH+][C@@]2(C=C2Br)[S:1]1 (rearrangement): broken S1–H4; formed S1–C2, H4–N3; barrier 118 ± 4 kJ/mol, ΔE = -30 ± 4 kJ/mol

F/C([BH2-][OH+:1][C:2]1([SH:3])C=C1Br)=N/SP → F/C([BH2-]/[O+:1]=[C:2]1C=C\1Br)=N/SP.[SH2:3] (loss of hydrogen sulfide): broken O1–H4, C2–S3; formed S3–H4; barrier 167 ± 4 kJ/mol, ΔE = 21 ± 4 kJ/mol

* * *

NC(/C=C\[CH2:1]Br)=[O:2] → N/C(=C/C=[CH:1]/Br)[OH:2] ([1,5] hydrogen shift): broken C1–H3; formed O2–H3; barrier 155 ± 2 kJ/mol, ΔE = 84 ± 2 kJ/mol

BrC/C=C\C([NH2:1])=[O:2] → BrC/C=C\C(=[NH:1])[OH:2] ([1,3] hydrogen shift): broken N1–H3; formed O2–H3; barrier 188 ± 2 kJ/mol, ΔE = 50 ± 2 kJ/mol

O=[C:2](/C=[CH:1]\CBr)[NH2:3] → O=[C:2]=C[CH:1](CBr)[NH2:3] ([1,3] shift of a group): broken C2–N3; formed C1–N3; barrier 267 ± 2 kJ/mol, ΔE = 92 ± 2 kJ/mol

O=[C:2](/[CH:1]=C\CBr)[NH2:3] → BrCC=[CH2:1].O=[C:2]=[NH:3] (loss of isocyanic acid): broken C1–C2, N3–H4; formed C1–H4; barrier 328 ± 2 kJ/mol, ΔE = 71 ± 2 kJ/mol

O=C(/[CH:1]=[CH:2]\CBr)[NH2:3] → O=C1[CH:1]([CH2:2]CBr)[NH:3]1 (rearrangement): broken N3–H4; formed C1–N3, C2–H4; barrier 345 ± 2 kJ/mol, ΔE = 144 ± 2 kJ/mol

* * *

C(#[CH:1])[SH:2].CN1N[CH:3]=[C:4]1Cl → CN1N[CH2:3][C:4]1(Cl)[CH:1]=C=[S:2] (addition): broken S2–H5; formed C1–C4, H5–C3; barrier 50 ± 3 kJ/mol, ΔE = -188 ± 3 kJ/mol

C#C[SH:1].CN1N[CH:2]=[C:3]1Cl → C#C[S:1][C:3]1(Cl)N(C)N[CH2:2]1 (addition): broken S1–H4; formed S1–C3, H4–C2; barrier 72 ± 3 kJ/mol, ΔE = -116 ± 3 kJ/mol

CN1[NH:3]C=[C:4]1Cl.S[C:2]#[CH:1] → CN1[N:3]=C[C:4]1(Cl)/[CH:1]=[CH:2]/S (addition): broken N3–H5; formed C1–C4, C2–H5; barrier 113 ± 3 kJ/mol, ΔE = -207 ± 3 kJ/mol

* * *

C#C/[C:1](C)=C/[O:2][CH2:3][CH3:4] → C#C[CH:1](C)C=[O:2].[CH2:3]=[CH2:4] (loss of ethylene): broken O2–C3, C4–H5; formed C1–H5; barrier 207 ± 1 kJ/mol, ΔE = 62 ± 1 kJ/mol

C/C(C#[CH:1])=[CH:2]\O[CH2:3]C → CC(=C=[CH2:1])[C@H:2]1O[C@H:3]1C (rearrangement): broken C3–H4; formed C1–H4, C2–C3; barrier 348 ± 1 kJ/mol, ΔE = 19 ± 1 kJ/mol

C#C/C(C)=[CH:1]/[O:2][CH2:3]C → C#CC(C)=[CH2:1].C[CH:3]=[O:2] (loss of acetaldehyde): broken C1–O2, C3–H4; formed C1–H4; barrier 425 ± 2 kJ/mol, ΔE = 32 ± 1 kJ/mol